Calculated relative energies of isomers, kcal/mol (electronic energies, gas phase; best shapes found; from a machine-learned potential)

| isomer | energy |
|---|---|
| C[Si@@H](C=O)[C@@H]1CSCO1 | 0.0 |
| C[Si@@H](C=O)[C@H]1CSCO1 | 0.3 ± 0.6 |
| C=C(OCS)[SiH](C)C=O | 12.4 ± 0.6 |
| C=C(OCS)/[Si](C)=C\O | 35.8 ± 0.6 |

| isomer | energy |
|---|---|
| C[C@@H]1CC(=S)O[C@H]1C | 0.0 |
| C[C@@H]1C=CS[C@@]1(C)O | 5.8 ± 0.6 |
| C[C@@H]1C=CS[C@]1(C)O | 6.0 ± 0.6 |
| CC(=O)C(C)CC=S | 11.7 ± 0.6 |
| CC(=O)C(C)/C=C/S | 14.0 ± 0.6 |
| C=C1O[C@@H](S)C[C@@H]1C | 14.5 ± 0.6 |
| CC1=C(C)OSCC1 | 22.7 ± 0.6 |
| C/C(O)=C(/C)CC=S | 23.6 ± 0.6 |
| C=C(O)C(C)CC=S | 25.2 ± 0.6 |
| C=CSO/C(C)=C\C | 44.0 ± 0.6 |

| isomer | energy |
|---|---|
| COC(=O)C(C)O | 0.0 |
| COC(=O)CCO | 0.8 ± 0.3 |
| CO[C@@]1(O)C[C@H]1O | 40.9 ± 0.3 |

| isomer | energy |
|---|---|
| N#CC1CC(=O)C=N1 | 0.0 |
| N#CC1=NC=C(O)C1 | 5.6 ± 0.6 |
| N#CC1C=C(O)C=N1 | 7.1 ± 0.6 |
| N#CC1=[NH+]C=C([O-])C1 | 14.6 ± 0.6 |
| C=NC(C#N)C=C=O | 26.6 ± 0.6 |
| O=C1C=NC2(C=N2)C1 | 34.6 ± 0.6 |
| N#CC1CC(O)=C=N1 | 71.7 ± 2.1 |
| O=C1CC2=CN3C1N23 | 100.1 ± 0.6 |